Loss of acetylene, calculated (gas phase, electronic energies; closed-shell steps only; from a machine-learned potential)

barrier in eV
C=C[C@@](O)(N=O)[C@H](C)O | C#C.CC(O)/C(O)=N/O | 2.46 ± 0.03
C=CCC1CCCCC1 | C#C.CC1CCCCC1 | 5.10 ± 0.02
C=CC([SiH3])/C(C)=N/C | C#C.CN/C(C)=C\[SiH3] | 2.81 ± 0.02
C=CC(C)/C(N)=N/SC | C#C.C/C=C(/N)NSC | 3.31 ± 0.03
C#C[C@@H](F)C[C@@H](C)CC | C#C.C[C@H]1CC[C@@H](F)C1 | 4.56 ± 0.09
C#C[C@H]1CC[C@@H](OC(F)(F)F)CC1 | C#C.FC(F)(F)OC1CC=CCC1 | 4.68 ± 0.04